Calculated reactions (gas phase, electronic energies; relative to the pair in contact; closed-shell steps only; machine-learned potential, ±0.8 kcal/mol)

C=[N+](C)C.COCO[N+](=O)[O-]

| product | barrier (kcal/mol) | kind |
|---|---|---|
| COCON=O.C[N+]1(C)CO1 | 50.2 |  |